Computed reactant, transition state and product (gas phase, electronic energies; ±0.6 kcal/mol)

CNCCC(C)CF → C=C(C)CCNC.F (loss of hydrogen fluoride)

Reactant (Å):
C 0.786 -2.891 -0.177
N 0.436 -1.980 -1.255
C -0.189 -0.741 -0.813
C 0.701 0.196 0.003
C 0.000 1.462 0.503
C -0.577 2.300 -0.634
C -1.056 1.154 1.566
F -0.685 1.709 2.788
H -0.125 -3.193 0.340
H 1.478 -2.482 0.568
H 1.237 -3.786 -0.601
H 1.258 -1.766 -1.803
H -0.548 -0.221 -1.702
H -1.077 -1.017 -0.236
H 1.105 -0.338 0.866
H 1.555 0.483 -0.617
H 0.750 2.066 1.020
H -1.411 1.795 -1.122
H 0.180 2.500 -1.393
H -0.941 3.256 -0.261
H -2.027 1.576 1.308
H -1.169 0.083 1.732

Transition state (Å), 58.2 kcal/mol above it:
C 0.855 -2.952 -0.293
N 0.455 -2.050 -1.361
C -0.254 -0.866 -0.909
C 0.537 0.090 -0.008
C -0.278 1.298 0.402
C -0.640 2.303 -0.670
C -1.070 1.216 1.554
F 0.156 2.210 2.675
H -0.038 -3.289 0.233
H 1.538 -2.519 0.446
H 1.334 -3.828 -0.725
H 1.262 -1.779 -1.907
H -0.600 -0.328 -1.792
H -1.148 -1.199 -0.373
H 0.876 -0.432 0.887
H 1.432 0.420 -0.541
H 0.329 1.905 1.355
H -1.336 1.881 -1.395
H 0.251 2.619 -1.213
H -1.099 3.188 -0.235
H -1.865 1.921 1.742
H -1.016 0.359 2.208

Product (Å), at +0.5 kcal/mol:
C 0.836 -2.979 -0.373
N 0.425 -2.069 -1.430
C -0.368 -0.942 -0.972
C 0.315 -0.009 0.042
C -0.560 1.154 0.413
C -0.731 2.232 -0.616
C -1.168 1.217 1.604
F 1.494 2.705 2.067
H -0.055 -3.357 0.129
H 1.489 -2.536 0.386
H 1.354 -3.828 -0.813
H 1.235 -1.737 -1.935
H -0.667 -0.370 -1.851
H -1.283 -1.335 -0.523
H 0.570 -0.570 0.941
H 1.249 0.359 -0.392
H 0.716 2.237 1.869
H -1.165 1.830 -1.532
H 0.238 2.659 -0.880
H -1.374 3.030 -0.253
H -1.826 2.038 1.859
H -1.038 0.435 2.341

Bond lengths, start to saddle to product (Å; atoms in order): C5–H17 1.09, 1.28, 2.22; C7–F8 1.39, 1.94, 3.08; F8–H17 2.30, 1.37, 0.93